Calculated relative energies of isomers, kcal/mol (gas phase, electronic energies; best shapes found; machine-learned potential)

isomer,energy
CCOC(C)ONC=O,0.0
C[C@@H](ON)O[C@@H](C)C=O,8.3 ± 0.6
C/C(=C\O)OC(C)ON,16.9 ± 0.6

isomer,energy
C/N=C/CC/N=C/Cl,0.0
C=CN(C)N1CC1Cl,40.1 ± 0.6
C=C[NH+](C)N1C[C-]1Cl,100.2 ± 0.6
C=C[NH+](C)N1[CH-]C1Cl,102.5 ± 0.6

isomer,energy
O=C=CCC1CB(S)NO1,0.0
O/C=C1\CC2CB([S-])[NH+]1O2,17.2 ± 0.7
OC#CCC1CB(S)NO1,28.6 ± 0.7
OC#CC/C=C/B(S)NO,40.0 ± 0.7

isomer,energy
O=C=PCC(=O)Cl,0.0
O=C1OC(CCl)=P1,18.2 ± 0.5
O=C1OC2(Cl)CP12,18.8 ± 0.5

isomer,energy
C=Cc1scnc1N,0.0
C=C=C1SCN=C1N,24.1 ± 0.6
C=C=C1SCNC1=N,32.1 ± 0.6
CC#CSCN=C=N,49.6 ± 0.6
C=C=C=C(N)NC=S,49.7 ± 0.6
C=CC1=[S+]CN=C1[NH-],51.5 ± 2.1
C=C=CSCN=C=N,53.2 ± 0.6
C=NC1(N)C(=C)C1=S,74.8 ± 0.6

isomer,energy
CC1(C)OC(N)=CC1=O,0.0
CC1(C)O/C(=C/N)C1=O,35.2 ± 0.6
CC(C)(O)C(=O)C#CN,44.3 ± 0.6
CC(C)(O)C(O)=C=C=N,53.9 ± 0.7
CC1(C)OC1(O)C#CN,66.9 ± 0.6

isomer,energy
C=C/C(O)=C(\F)C(=O)Cl,0.0
O=C(Cl)C1(F)CCC1=O,2.8 ± 0.6
C=CC(=O)/C(F)=C(\O)Cl,8.0 ± 0.6
O/C(Cl)=C(/F)C1=CCO1,40.8 ± 0.6
C=C=C(O)/C(F)=C(\O)Cl,40.8 ± 0.7

isomer,energy
C=C(C)C(C)OCC(C)=O,0.0
C=CCC(C)OCC(C)=O,3.4 ± 0.4
CC(=O)CO[C@@]1(C)C[C@@H]1C,7.9 ± 0.4

isomer,energy
CC(S)CC#N,0.0
CC(C)SC#N,2.4 ± 0.4
CC1CC(=N)S1,8.5 ± 0.4

isomer,energy
C=NC(=N)CC,0.0
C=N/C(N)=C/C,4.2 ± 0.4
CCC1=NCN1,8.7 ± 0.4
C/N=C1/NC1C,25.4 ± 0.4